Loss of hydrogen chloride, calculated barrier (gas phase, electronic energies; closed-shell steps only)

(barrier; kcal/mol)
N=C=C1C=C[C@@H](F)[C@@]1(N)Cl | Cl.N#CC1=C(N)C(F)C=C1 | 20.7 ± 0.7
N[C@]1(Cl)C[C@H](S)C1 | Cl.N=C1CC(S)C1 | 25.1 ± 0.5
CC(Cl)(N=O)/N=C1/CN1 | C/C(N=O)=N\C1=NC1.Cl | 28.7 ± 2.1
N[C@]1(Cl)C[C@H](S)C1 | Cl.NC1=CC(S)C1 | 30.6 ± 0.5
C[C@@](O)(Cl)[C@@H]1C[C@H]1O | CC(=O)[C@@H]1C[C@H]1O.Cl | 33.4 ± 0.6
C[C@@]1(Cl)C(=O)C[C@@H](N)C=C1N | CC1=C(N)C=C(N)CC1=O.Cl | 35.3 ± 0.8
ON[C@@](F)(Cl)[C@@]1(F)CCO1 | Cl.O/N=C(/F)C1(F)CCO1 | 41.9 ± 0.7
CCC1(Cl)CCCSS1 | C/C=C1\CCCSS1.Cl | 44.0 ± 0.7
C=CCCCC(=O)Cl | C=CCCC=C=O.Cl | 44.5 ± 0.6
CCC(Cl)(CC=O)OC=S | CC/C(=C/C=O)OC=S.Cl | 46.4 ± 0.7
C=C=C(CCl)OCC | C#CC(=C)OCC.Cl | 52.3 ± 0.6
CO/N=C/[C@@H](C)[C@@H](C)Cl | C/C=C(C)\C=N\OC.Cl | 55.8 ± 0.6
CC#C[SiH2]OCCCl | C=CO[SiH2]C#CC.Cl | 62.6 ± 0.6
CO[SiH2]Cl | C1O[SiH2]1.Cl | 81.9 ± 0.3
NCCO[SiH2]CCl | C=[SiH]OCCN.Cl | 82.0 ± 2.1